Calculated reactions, lowest barriers found (gas phase, no zero-point energy; relative to the pair in contact; products in contact; ±0.9 kcal/mol)

**BrCCc1ccccc1.C=[O+]C**

| product | barrier (kcal/mol) | reaction energy (kcal/mol) |
|---|---|---|
| COCC1C=C[CH+]C(CCBr)=C1 | 7.4 | 6.7 |
| COCC1C=C[CH+]C=C1CCBr | 11.2 | 4.3 |
| C/[O+]=C\C1C=CCC=C1CCBr | 44.7 | 7.7 |
| C=[O+]C[C@H]1C=C[C@H](CCBr)C=C1 | 83.1 | 22.3 |

---

**CCCBr.[BH4-]**

| product | barrier (kcal/mol) | reaction energy (kcal/mol) |
|---|---|---|
| B.CCC.[Br-] | 14.5 | -17.4 |